Calculated reaction energies (electronic energies, gas phase; products apart; closed-shell steps only; machine-learned potential)

Reactions of C=C(C)/N=C(\C)C(C)ON
* CC1=N[C@](C)([C@@H](C)ON)C1, ΔE 1.5 ± 0.7 kcal/mol  (ring closure (ring of 4))
* C=C([C@H](C)ON)N1C[C@@H]1C, ΔE 20.1 ± 0.7 kcal/mol
* C=C(C)N1C[C@H](ON)[C@H]1C, ΔE 11.8 ± 0.7 kcal/mol
* C.C=C=N/C(C)=C(\C)ON, ΔE 27.1 ± 0.7 kcal/mol  (loss of methane)

---

Reactions of C=C(C)/C(N=S)=C(/Cl)N=O
* CC1=C(/C(Cl)=N/[O-])N=[S+]C1, ΔE -14.3 ± 2.1 kcal/mol  (ring closure (ring of 5))
* CC1=C(N=S)C(Cl)=[N+]([O-])C1, ΔE -17.1 ± 2.1 kcal/mol  (ring closure (ring of 5))